Loss of acetaldehyde: 10 computed examples (gas phase, no zero-point energy; products apart; closed-shell steps only; machine-learned potential)

(reaction energy; kJ/mol)
COC(CCCO)OC → CC=O.COC(C)OC: +36 ± 2
CC(F)OC(Cl)=C(Cl)Cl → CC=O.FC(Cl)=C(Cl)Cl: +77 ± 3
C=COC(=C)SC=O → C#CSC=O.CC=O: +87 ± 2
CCOC(C)(C)C#CCO → CC(C)=C=CCO.CC=O: +13 ± 2
CC[C@@H](CO)O[C@H](C)O → CC=O.CCC(O)CO: +63 ± 2
COC(C)OC → CC=O.COC: +52 ± 1
C[C@@H](O)[C@@H]1CCSC[C@@H]1C → CC1CCCSC1.CC=O: +50 ± 3
C/C=C1/COC(C)S1 → CC1CC1=S.CC=O: +172 ± 2
C[C@@H](O)[C@@](C)(F)SN → CC(F)SN.CC=O: +74 ± 2
CC(=C=O)[C@@H](F)[C@H](C)O → C/C(C=O)=C\F.CC=O: +54 ± 3